Calculated barriers (gas phase, electronic energies; relative to separate molecules; closed-shell steps only; from a machine-learned potential)

**C=CCC(CC)SCN**
* C=CCC(S)CC.C=N, Ea = 51.0 ± 0.7 kcal/mol
* C=C/C=C/CC.NCS, Ea = 69.3 ± 0.6 kcal/mol
* C=C/C=C\CC.NCS, Ea = 72.0 ± 0.7 kcal/mol

**OC(/C=C/c1ccc(F)cc1)c1ccc(Cl)cc1**
* Clc1ccccc1.O=C/C=C/c1ccc(F)cc1, Ea = 84.5 ± 1.3 kcal/mol

**C=CC(SC#N)C(N)=O**
* NC(=O)/C=C/CN=C=S, Ea = 23.8 ± 0.7 kcal/mol  ([3,3] sigmatropic shift)
* C=CC(SC#N)C(=N)O, Ea = 48.8 ± 0.6 kcal/mol  ([1,3] hydrogen shift)
* C=C=CC(N)=O.N=C=S, Ea = 55.0 ± 0.6 kcal/mol
* C=C/C(SC#N)=C(\N)O, Ea = 57.3 ± 0.6 kcal/mol  ([1,3] hydrogen shift)
* C/C=C/SC#N.N=C=O, Ea = 58.6 ± 0.6 kcal/mol  (loss of isocyanic acid)
* C=CC1SC(=N)OC1=N, Ea = 70.7 ± 0.6 kcal/mol

**C=CC(=C=C=C=O)C#N**
* N#CC1=CCC(=O)C#C1, Ea = 35.2 ± 0.6 kcal/mol  (ring closure (ring of 6))
* N#CC1=CCOC2=C=C21, Ea = 69.3 ± 0.6 kcal/mol
* C=C=C(C#N)C#CC=O, Ea = 70.0 ± 0.6 kcal/mol  ([1,5] hydrogen shift)
* C#C.N=C=C=C=C=C=O, Ea = 85.7 ± 0.6 kcal/mol  (loss of acetylene)

**O=C=NC(=O)C(=O)/N=C/CO**
* O=C=NC(=O)C(CO)N=C=O, Ea = 45.5 ± 0.9 kcal/mol  ([3,3] sigmatropic shift)
* O=C=NC(=O)C(=O)NC1CO1, Ea = 50.0 ± 2.1 kcal/mol
* O=C1N=C(CO)C(=O)N=C1O, Ea = 73.4 ± 0.8 kcal/mol
* N#CCO.O=C=NC(=O)C=O, Ea = 74.4 ± 0.8 kcal/mol

**C1=CCCPC=1.C=C(CO)OP**
* O/C=C(/CC1=CCCPC1)OP, Ea = 13.0 ± 0.8 kcal/mol  (addition)

**COCC(O)/C=C/CF**
* COC[C@H]1O[C@@H]1CCF, Ea = 74.2 ± 0.6 kcal/mol
* C=C/C=C(/O)COC.F, Ea = 76.4 ± 0.6 kcal/mol  (loss of hydrogen fluoride)
* CO/C=C/C=C/CF.O, Ea = 76.8 ± 0.6 kcal/mol  (loss of water)
* C=C=CC(O)COC.F, Ea = 77.4 ± 0.7 kcal/mol  (loss of hydrogen fluoride)
* COCC=C=CCF.O, Ea = 79.9 ± 0.6 kcal/mol  (loss of water)
* C=CCF.COCC=O, Ea = 90.1 ± 0.6 kcal/mol
* COC.O=C/C=C/CF, Ea = 99.6 ± 0.6 kcal/mol

**C[C@H]1CCC[C@]1(F)ON=S**
* CC1=C(F)CCC1.O=NS, Ea = 45.1 ± 0.7 kcal/mol
* CC1CCC=C1F.O=NS, Ea = 46.6 ± 0.7 kcal/mol
* CC1CCC=C1ON=S.F, Ea = 56.0 ± 0.7 kcal/mol  (loss of hydrogen fluoride)
* CC1CCC=C1F.ON=S, Ea = 69.6 ± 0.7 kcal/mol

**OC/C=C/C1CO1**
* O=CC/C=C/CO, Ea = 50.6 ± 2.0 kcal/mol
* CC(=O)/C=C/CO, Ea = 64.0 ± 2.1 kcal/mol
* O=C/C=C\CCO, Ea = 64.1 ± 2.0 kcal/mol
* O/C=C/C=C\CO, Ea = 68.3 ± 0.5 kcal/mol
* O/C=C/C=C/CO, Ea = 72.8 ± 0.3 kcal/mol
* C1O[C@@H]1C[C@H]1CO1, Ea = 73.3 ± 0.3 kcal/mol
* OCC=C=CCO, Ea = 73.6 ± 0.3 kcal/mol
* C=C=CC1CO1.O, Ea = 79.8 ± 0.3 kcal/mol  (loss of water)

**COC/C=C/C(O)Oc1ccccc1**
* COC/C=C/C=O.Oc1ccccc1, Ea = 45.9 ± 0.6 kcal/mol

**CP(C)/C=C/C(O)c1ccc(N)cc1**
* CP(C)/C=C/C(O)C1=CCC(=N)C=C1, Ea = 82.2 ± 1.0 kcal/mol  (hydrogen shift)

**CC1(Cl)OP1.CCC1(Cl)C=C1**
* CC[C@]1(Cl)C[C@H]1P1O[C@@]1(C)Cl, Ea = 13.5 ± 0.8 kcal/mol  (addition)